Calculated reactions (gas phase, electronic energies)

{"reactant": "CCC(=N)NC(CC)OC", "reactions_ev": [{"product": "CC/C(N)=N\\C(CC)OC", "barrier": 2.02, "error": 0.03, "type": "[1,3] hydrogen shift"}, {"product": "CC/C=N/C(=N)CC.CO", "barrier": 2.34, "error": 0.03, "type": "loss of methanol"}, {"product": "C/C=C(/[NH-])[NH2+]C(CC)OC", "barrier": 3.67, "error": 0.03, "type": "[1,3] hydrogen shift"}, {"product": "C=O.CCC=N.CCC=N", "barrier": 3.69, "error": 0.03}, {"product": "CC.CCC(=N)/N=C/OC", "barrier": 4.21, "error": 0.03, "type": "loss of ethane"}, {"product": "CC.CCC(N=C=N)OC", "barrier": 4.21, "error": 0.03, "type": "loss of ethane"}]}

* * *

{"reactant": "CC1NCN(P)O1", "reactions_ev": [{"product": "CC1NCN=[PH2]O1", "barrier": 1.77, "error": 0.09, "type": "[1,2] shift of a group"}, {"product": "CC(O)NCN=P", "barrier": 1.96, "error": 0.02}, {"product": "C/C=N/CN(O)P", "barrier": 2.34, "error": 0.02}, {"product": "C=NC(C)ONP", "barrier": 2.64, "error": 0.02}]}